Substituent effects on [R]NC(N)=O ([1,3] hydrogen shift), calculated (gas phase, no zero-point energy; closed-shell steps only; lowest routes found; machine-learned potential)

R = ethyl: CCNC(N)=O → CC/N=C(\N)O

| R | barrier (kcal/mol) | reaction energy (kcal/mol) |
|---|---|---|
| methylsulfonyl | 39.7 ± 0.6 | 7.2 ± 0.6 |
| bromo | 40.1 ± 0.4 | 6.3 ± 0.3 |
| cyano | 40.6 ± 0.4 | 5.0 ± 0.4 |
| chloro | 40.9 ± 0.4 | 6.1 ± 0.3 |
| 2-furyl | 41.2 ± 0.6 | 8.9 ± 0.6 |
| dimethylphosphino | 41.2 ± 0.5 | 12.3 ± 0.5 |
| trifluoromethyl | 41.5 ± 0.6 | 8.3 ± 0.6 |
| acetyl | 42.2 ± 0.5 | 13.8 ± 0.5 |
| 2-thienyl | 42.5 ± 0.6 | 11.0 ± 0.6 |
| carboxy | 42.6 ± 0.5 | 13.0 ± 0.5 |
| formyl | 42.6 ± 0.4 | 13.7 ± 0.4 |
| mercapto | 42.7 ± 0.4 | 13.1 ± 0.3 |
| phenyl | 42.7 ± 0.7 | 11.5 ± 0.7 |
| 4-chlorophenyl | 42.8 ± 0.8 | 11.3 ± 0.8 |
| 4-methylphenyl | 42.8 ± 0.8 | 11.7 ± 0.8 |
| isopropenyl | 42.9 ± 0.5 | 12.4 ± 0.5 |
| methoxycarbonyl | 43.0 ± 0.6 | 13.6 ± 0.6 |
| 4-pyridyl | 43.1 ± 0.7 | 11.7 ± 0.7 |
| methylthio | 43.4 ± 0.4 | 13.7 ± 0.4 |
| amino | 43.9 ± 0.4 | 12.2 ± 0.3 |
| acetoxy | 44.1 ± 0.6 | 9.1 ± 0.6 |
| silyl | 44.2 ± 0.4 | 14.1 ± 0.3 |
| trifluoromethoxy | 44.2 ± 0.6 | 7.2 ± 0.6 |
| dimethylamino | 44.6 ± 0.5 | 12.3 ± 0.5 |
| chloromethyl | 44.7 ± 0.4 | 12.8 ± 0.4 |
| oxiranyl | 44.9 ± 0.5 | 10.6 ± 0.5 |
| difluoromethyl | 45.2 ± 0.5 | 11.6 ± 0.5 |
| phenoxy | 45.3 ± 0.8 | 8.6 ± 0.8 |
| trimethylsilyl | 45.4 ± 0.6 | 15.9 ± 0.6 |
| cyclopropyl | 45.8 ± 0.5 | 14.9 ± 0.5 |
| methoxy | 45.9 ± 0.4 | 9.2 ± 0.4 |
| fluoromethyl | 46.0 ± 0.4 | 14.2 ± 0.4 |
| hydroxy | 46.1 ± 0.4 | 9.3 ± 0.3 |
| cyclobutyl | 46.2 ± 0.6 | 14.9 ± 0.6 |
| allyl | 46.3 ± 0.5 | 14.5 ± 0.5 |
| methyl | 46.5 ± 0.4 | 15.1 ± 0.3 |
| isopropyl | 46.7 ± 0.5 | 15.5 ± 0.5 |
| ethyl | 46.9 ± 0.4 | 15.4 ± 0.4 |
| tert-butyl | 47.3 ± 0.6 | 17.6 ± 0.6 |
| cyanomethyl | 47.5 ± 0.5 | 12.3 ± 0.5 |
| dihydroxyboryl | 47.5 ± 0.5 | 19.6 ± 0.5 |
| propargyl | 47.8 ± 0.5 | 13.2 ± 0.5 |
| carboxymethyl | 49.2 ± 0.6 | 14.4 ± 0.6 |
| 2-hydroxyethyl | 49.3 ± 0.5 | 14.7 ± 0.5 |
| hydroxymethyl | 50.3 ± 0.4 | 15.8 ± 0.4 |
| aminomethyl | 50.3 ± 0.4 | 14.7 ± 0.4 |